Calculated reactions, lowest barriers found (electronic energies, gas phase; products apart; machine-learned potential, ±3 kJ/mol)

Reactions of CCOC#CBr

| product | barrier (kJ/mol) | reaction energy (kJ/mol) |
|---|---|---|
| C=C.O=C=CBr | 139 | -56 |


Reactions of CCC(Br)=C=C1C=CC1O

| product | barrier (kJ/mol) | reaction energy (kJ/mol) |
|---|---|---|
| CCC(Br)=C=C=C/C=C/O | 108 | -28 |
| CCC(Br)=C=C=C/C=C\O | 164 | -39 |
| CCC(Br)C#C/C=C\C=O | 168 | -82 |
| C=CC(=C=C(Br)CC)C=O | 319 | -83 |
| C[C@H]1C(Br)=C1C1=CC[C@H]1O | 325 | +66 |
| CC/C(Br)=C(/O)C1=CC=C1 | 329 | +62 |
| CC/C(Br)=C\C1=C(O)C=C1 | 340 | +56 |


Reactions of C=CCC(CF)C(N)=O

| product | barrier (kJ/mol) | reaction energy (kJ/mol) |
|---|---|---|
| C=CCC(CF)C(=N)O | 204 | +60 |
| C=CCO/C(N)=C/CF | 251 | +133 |
| C=CC.NC(=O)/C=C\F | 255 | +99 |
| C[C@H]1C[C@@H](CF)C(=N)O1 | 261 | -1 |
| N[C@]1(O)CC=C[C@@H]1CF | 268 | +33 |
| C=CCC(=C)C(N)=O.F | 270 | +50 |
| C=CC/C(CF)=C(/N)O | 277 | +96 |
| N=C1OCCCC1CF | 293 | +19 |
| CC1CC(CF)=C(N)O1 | 309 | +36 |
| O=C1NCCCC1CF | 334 | -56 |


Reactions of CC(=O)B1CC(O)CCO1

| product | barrier (kJ/mol) | reaction energy (kJ/mol) |
|---|---|---|
| C[B-]1(C#[O+])CC(O)CCO1 | 126 | +56 |
| C=CCCOB(O)C(C)=O | 132 | -86 |
| CC(=O)B1C=CCCO1.O | 245 | +62 |
| C=CC(O)CB(O)C(C)=O | 344 | +38 |
| CB(OCCC=O)C(C)=O | 365 | +47 |